Computed reactions and their energies (electronic energies, gas phase; products apart; machine-learned potential, ±0.7 kcal/mol)

{
  "reactant": "CCC(CC)(OC)C(N)=S",
  "reactions_kcal_mol": [
    {
      "product": "CCC(CC)(OC)C(=N)S",
      "reaction_energy": 15.9,
      "type": "[1,3] hydrogen shift"
    },
    {
      "product": "CCC(O)(CC)C(=S)NC",
      "reaction_energy": -6.5
    },
    {
      "product": "CCC(CC)OC.N=C=S",
      "reaction_energy": 21.6
    },
    {
      "product": "CCCC(O)(CC)C(N)=S",
      "reaction_energy": -10.7
    }
  ]
}